[3,3] sigmatropic shift, calculated reaction energy and barrier (gas phase, no zero-point energy; closed-shell steps only; from a machine-learned potential)

reaction energy, barrier in kcal/mol
N#CNC=C=N → C#CNN=C=N: 41.1 ± 0.4, 60.8 ± 0.4
CCC(=C=NN)OC=S → CCC#CN(N)SC=O: 13.2 ± 0.6, 43.2 ± 0.6
CC1(S)CC(=O)NS/C1=C\O → C[C@]1(S)CC(=N)O[C@H](O)C1=S: 6.9 ± 0.8, 40.9 ± 0.8
CC(N=N)ON(C)C(=S)CF → C/C=N/NC([S-])(CF)[N+](C)=O: 18.9 ± 0.8, 48.0 ± 0.8
C=CC(=C=CO)O/N=C/C → C=CC#C[C@H](O)[C@H](C)N=O: 9.8 ± 0.7, 41.6 ± 0.7
CN1CC(=S)C1=C=O → C=C1SC(=O)/C1=N/C: -28.6 ± 0.6, 44.3 ± 2.1